Calculated reaction energies (gas phase, no zero-point energy; products apart; from a machine-learned potential, ±0.6 kcal/mol)

**C=CC(=C)[SiH2]CC(C)N**
* C=CC(C)[SiH2]CC(C)=N, ΔE -6.3 kcal/mol
* C=C1CCNC(C)C[SiH2]1, ΔE -8.6 kcal/mol
* C=C[C@@]1(C)C[C@@H](N)C[SiH2]1, ΔE -10.0 kcal/mol
* C=C[C@@]1(C)N[C@@H](C)C[SiH2]1, ΔE -3.9 kcal/mol
* C=C[C@@]1(C)C[C@H](N)C[SiH2]1, ΔE -9.8 kcal/mol
* C=C[C@@]1(C)[SiH2][C@@H]1[C@@H](C)N, ΔE 19.3 kcal/mol
* C=C1[SiH2]C[C@@](C)(N)[C@@H]1C, ΔE -14.8 kcal/mol
* C=C[C@@H]1CC[C@@H](N)C[SiH2]1, ΔE -14.8 kcal/mol

**CC/C(=C/F)C(C)(Cl)OC**
* C=C(OC)/C(=C\F)CC.Cl, ΔE 15.7 kcal/mol
* C=O.CC/C(CF)=C(/C)Cl, ΔE 10.8 kcal/mol
* COC(C)(Cl)C1(CF)CC1, ΔE 2.5 kcal/mol
* CC[C@@](Cl)(C(C)=O)[C@@H](C)F, ΔE -28.1 kcal/mol

**FC1=C=CN[C@@H]2SCNC[C@@H]12**
* C=NC[C@H]1C(F)=C=CN[C@@H]1S, ΔE 16.2 kcal/mol
* FC1=C/CNCS\C=N/C=C/1, ΔE 15.2 kcal/mol

**C=C(C)C(C)(N)N(C)N**
* CC(C)=C(C)N.CN=N, ΔE 11.7 kcal/mol
* C=C(C)C(C)=N.CNN, ΔE 13.6 kcal/mol
* CN1NC(C)(C)C1(C)N, ΔE 1.7 kcal/mol